COCN=C=N with 8 partners: lowest computed barriers found (gas phase, electronic energies; relative to separate molecules; ±0.7 kcal/mol)

formic acid: COC/N=C(/N)OC=O, barrier 11.1 kcal/mol, ΔE -14.1 kcal/mol
phosphaethene: COCN(C#N)PC, barrier 14.7 kcal/mol, ΔE -38.8 kcal/mol
vinyl alcohol: COCN(C#N)C(C)O, barrier 20.2 kcal/mol, ΔE -28.5 kcal/mol
isoprene: C=CC1(C)CC(=N)N1COC, barrier 33.0 kcal/mol, ΔE -16.4 kcal/mol
furan: COCN1C(=N)[C@H]2C=C[C@@H]1O2, barrier 34.4 kcal/mol, ΔE -2.1 kcal/mol
imidazole: COC/N=C(/N)C1C=NC=N1, barrier 36.4 kcal/mol, ΔE -7.0 kcal/mol
aniline: CO/C=N\C(=N)C1CC=CC=C1N, barrier 41.3 kcal/mol, ΔE 2.5 kcal/mol
phosphine: COC/N=C(/N)P, barrier 49.7 kcal/mol, ΔE -20.1 kcal/mol